Calculated relative energies of isomers, kcal/mol (gas phase, no zero-point energy; best shapes found; from a machine-learned potential, ±0.6 kcal/mol)

O=C(O)c1cc([SiH3])n[nH]1  0
N=C(C=C=N[SiH3])C(=O)O  12
OC(O)=C1C=C([SiH3])N=N1  32
O=C(O)C1C=C2[SiH2]N2N1  61

C=C[C@@]1([C@@H](Br)CC)OC1=C  0
C#C[C@](O)(C=C)[C@@H](Br)CC  0
C#C[C@]1([C@@H](Br)CC)O[C@@H]1C  6

NCc1cc(N)n[nH]1  0
NCc1cc(N)[nH]n1  3
[NH-]C1=CC(CN)=N[NH2+]1  43
NCc1cc([NH3+])n[n-]1  43

OCc1cc[nH]n1  0
OCc1ccn[nH]1  0
N=C=CC(=N)CO  22
OCC1C=CN=N1  27
C1=NNC2(C1)CO2  36

C=C1CSC(C(C)=N)C1  0
C=C1CSC(C(=C)N)C1  2
C=C(C)CC(=S)C(=C)N  13
C=C(C=S)C/C=C(\C)N  15
C=C1NC[C@H]2CS[C@H]1C2  70

C=NC(C)([O-])C(=N)C#[NH+]  0
C=NC1(C)ONC1=C=N  7
C/C1=N/CNC#CNO1  19

ON1/C(=C/S)CCC1F  0
ON1[C@H](F)CC[C@H]1C=S  3
F[C@@H]1CC[C@H]2[C@H](S)ON21  11
O=NC(F)CC/C=C\S  25
O=NC(F)CC/C=C/S  26

CSc1cc(OC(C)=O)n[nH]1  0
CSc1cc(OC(C)=O)[nH]n1  0
CSC1C=C(OC(C)=O)N=N1  28

C=NC/C(=N\C=O)SC  0
CSC1=NC([O-])C[NH+]=C1  37
CSC1=NC2CN(C1)O2  40

NC[C@H]1OCCC(=O)[C@@H]1Br  0
O[C@]12CCO[C@H](CN1)[C@H]2Br  1
N/C=C\C(Br)C(=O)CCO  5
NCC1OCCC(O)=C1Br  7
NC[C@H]1OCC=C(O)[C@@H]1Br  8
N/C=C\OCC/C(O)=C\Br  28